Easiest reactions found, calculated (electronic energies, gas phase; products apart; machine-learned potential, ±0.6 kcal/mol)

{"reactant": "CN1C[C@@H](Br)[C@H]2C[C@]21C", "reactions_kcal_mol": [{"product": "Br.CN1C=C[C@H]2C[C@]21C", "reaction_energy": 18.5, "barrier": 48.2, "type": "loss of hydrogen bromide"}, {"product": "CC1=C(C)N(C)CC1Br", "reaction_energy": -14.7, "barrier": 64.3}, {"product": "C=C1C[C@@H]1[C@H](Br)CNC", "reaction_energy": 26.5, "barrier": 72.5}]}